[1,4] hydrogen shift, calculated barrier and reaction energy (gas phase, electronic energies; closed-shell steps only; machine-learned potential)

(barrier, reaction energy; kcal/mol)
- N=C(C(=O)O)C1CCO1 → [NH2+]=C(C(=O)[O-])C1CCO1: 18 ± 1, 14 ± 1
- CB1CN1C(F)=C=NC=O → CB1C=[N+]1/C(F)=C/N=C\[O-]: 36 ± 1, -12 ± 1
- CSN[NH+](S)[BH2-]C1=C(C)CO1 → CSNN(S)[BH2-]C1=[O+]CC1C: 37 ± 1, 7 ± 1
- CSC(Br)=C=S → C=[S+]/C(Br)=C/[S-]: 43 ± 1, 24 ± 1
- COC=C=C(C)Cl → C=[O+][CH-]/C=C(/C)Cl: 44 ± 1, 26 ± 2
- COC=C=C(C)Cl → C=[O+][CH-]/C=C(\C)Cl: 44 ± 1, 28 ± 2
- CSC=C=NCF → C=[S+][CH-]/C=N\CF: 46 ± 1, 21 ± 1
- CN(S)B(N)C(=O)CN → C[N+](=S)B(N)C([O-])CN: 58 ± 2, 51 ± 2
- C=CC(O)N(S)C#N → C=CC(O)N([S-])C#[NH+]: 61 ± 1, 21 ± 1
- CC#CN(C)NC → C/C=[C-]/[N+](C)=N\C: 61 ± 1, 10 ± 1
- O=CC1=C(F)NC1 → O/C=C1\[CH-][NH+]=C1F: 63 ± 1, 46 ± 1
- CSc1csnc1C → C=[S+][C-]1CSN=C1C: 83 ± 2, 46 ± 1